Calculated barriers (gas phase, electronic energies)

**FCC[BH2-]/[NH+]=C1/C=NCC1**
* FCCBNC1C=NCC1, activation energy 28 ± 1 kcal/mol  ([1,3] hydrogen shift)

**C=C(OCC)C(C)(O)Br**
* Br.C=C(OCC)C(C)=O, activation energy 26 ± 1 kcal/mol  (loss of hydrogen bromide)
* Br.C=C(O)C(=C)OCC, activation energy 43 ± 1 kcal/mol  (loss of hydrogen bromide)
* C=C.CC(=O)C(C)(O)Br, activation energy 48 ± 1 kcal/mol  (loss of ethylene)
* C=C.C=C(O)C(C)(O)Br, activation energy 70 ± 1 kcal/mol  (loss of ethylene)
* C.C=C(OCC)C(=O)Br, activation energy 90 ± 1 kcal/mol  (loss of methane)

**C=C1NCPS1**
* C=C1[NH2+]C[P-]S1, activation energy 47 ± 1 kcal/mol  (hydrogen shift)
* C=CNCP=S, activation energy 57 ± 2 kcal/mol
* C=C=NCPS, activation energy 57 ± 1 kcal/mol
* C=PSC(C)=N, activation energy 67 ± 1 kcal/mol